Easiest reactions found, calculated (electronic energies, gas phase; products apart; closed-shell steps only)

product, reaction energy, barrier (kJ/mol)

CCC1OCOC1=O
C=O.CCC1OC1=O	202 ± 1	248 ± 1  (loss of formaldehyde)
CCC(C=O)OC=O	24 ± 1	305 ± 1
CCC1=C(O)OCO1	121 ± 1	367 ± 1  ([1,3] hydrogen shift)
C[C@@H]1C(=O)[C@@]1(C)[C@](N)(O)CO
C/C=C(\C)C(N)(O)CO.[C-]#[O+]	-61 ± 3	162 ± 3  (retro-[2+1] cycloaddition)
C[C@@H]1C(=O)[C@@]1(C)C(=O)CO.N	35 ± 3	166 ± 3  (loss of ammonia)
C[C@@H]1C(=O)[C@@]1(C)[C@@]1(N)CO1.O	113 ± 3	198 ± 3  (loss of water)
C[C@@H]1C(=O)[C@@H]1C.NC(=O)CO	12 ± 3	276 ± 3
C/C(C=O)=C(\C)C(N)(O)CO	-62 ± 3	309 ± 3
C[BH-](C)[S+](C)C(=O)CC(N)=O
C[BH-](C)[S+](C)C(=O)CC(=N)O	54 ± 3	196 ± 3  ([1,3] hydrogen shift)
C=C(O)[S+](C)[BH-](C)C.N=C=O	120 ± 3	204 ± 3  (loss of isocyanic acid)
C[BH-](C)[S+](C)C(=O)/C=C(\N)O	28 ± 3	227 ± 3  ([1,3] hydrogen shift)
C.CB(C)SC(=O)CC(N)=O	-84 ± 3	292 ± 3  (loss of methane)
CCC1CCCN1S
CCC1=[N+]([S-])CCC1.[H][H]	96 ± 2	190 ± 2  (loss of hydrogen)
CC1CCCCN1S	-16 ± 2	434 ± 3
C/C=C/N(S)CCC	66 ± 2	477 ± 2